Loss of hydrogen fluoride: 15 computed examples (gas phase, no zero-point energy; products apart; closed-shell steps only; ±0.6 kcal/mol)

barrier, reaction energy in kcal/mol
CCC1(C(=O)F)CN1 → CCC12CN1C2=O.F: 74, +41
CN1CCCC(F)=N1 → CN1CCC=C=N1.F: 92, +62
C/C=C\[C@@H](F)[C@@H](C)CC → C=C/C=C/C(C)CC.F: 58, +10
FC1(S)CCCC1 → F.SC1=CCCC1: 58, +12
C[C@@]1(N)O[C@@H](F)C[C@]1(O)Cl → C[C@@]1(N)OC=C[C@]1(O)Cl.F: 52, +19
C/C(O)=C(\S)C(F)=S → CC(=O)C(S)=C=S.F: 24, +16
FC1(S)CCCC1 → F.S=C1CCCC1: 43, +9
CC(F)(Cl)CC=N → C=C(Cl)CC=N.F: 65, +18
C#CN1CSNOC1(C)F → C#CN1CSNOC1=C.F: 52, +27
CC[C@@](O)(F)/C=N/[C@@H](C)O → CCC(=O)/C=N/C(C)O.F: 47, +10
CC[C@@H](F)[C@H](C)Cl → C/C=C/C(C)Cl.F: 61, +14
CC[C@@H](F)[C@H](C)Cl → CC/C=C(/C)Cl.F: 63, +14
C#C[C@@H](C#CCl)[C@@H](N)F → C#CC(C#CCl)C=N.F: 52, +18
N[C@@H]1CC[C@@]1(F)CC[SiH3] → F.NC1CC=C1CC[SiH3]: 60, +21
COC(O)(F)C(C)C → COC(O)=C(C)C.F: 48, +27